Computed activation energies (electronic energies, gas phase)

reaction, barrier (eV)
COC1(OC)SCN1N >> COC(OC)=[N+](N)C[S-]  1.37 ± 0.03
COC1(OC)SCN1N >> C=NN.COC(=S)OC  1.83 ± 0.03
COC1(OC)SCN1N >> COC(N)(OC)N1CS1  2.16 ± 0.03
COC1(OC)SCN1N >> COC1(OC)SN1CN  2.51 ± 0.03
COC1(OC)SCN1N >> COC(=O)SCN(C)N  2.93 ± 0.03
COC1(OC)SCN1N >> CO.CO[C]SCN=N  4.07 ± 0.03
N/C(C=S)=C(\F)OCO >> C=O.NC(C=S)C(=O)F  1.37 ± 0.03
N/C(C=S)=C(\F)OCO >> NC1=CSC1(F)OCO  1.68 ± 0.03
N/C(C=S)=C(\F)OCO >> N/C(=C/SCO)C(=O)F  1.89 ± 0.03
N/C(C=S)=C(\F)OCO >> NC(C=S)(CO)C(=O)F  1.97 ± 0.09
N/C(C=S)=C(\F)OCO >> N=C1[C@@H](S)[C@]1(F)OCO  2.18 ± 0.03
N/C(C=S)=C(\F)OCO >> NC1=C(F)OCOSC1  2.94 ± 0.03
CC/N=C1\[C@@H](C)[C@@H]1O >> C/C=C(\C=O)NCC  0.66 ± 0.02
CC/N=C1\[C@@H](C)[C@@H]1O >> CC/N=C1C=C/1C.O  2.93 ± 0.03